Calculated relative energies of isomers, kcal/mol (electronic energies, gas phase; best shapes found; ±0.7 kcal/mol)

| isomer | energy |
|---|---|
| O=CN[C@@H]1C[C@H]1CCO | 0.0 |
| N[C@@H]1C[C@H]1CCOC=O | 8.6 |
| OC1/N=C/CCCCO1 | 9.5 |
| O[C@H]1OCC[C@@H]2CCN21 | 11.9 |
| O/C=N/[C@@H]1C[C@H]1CCO | 16.5 |
| O[C@@H]1N[C@@H]2C[C@H]2CCO1 | 26.9 |
| O[C@@H]1[NH2+][C@@H]2C[C-]2CCO1 | 90.6 |

---

| isomer | energy |
|---|---|
| O=C=C(F)CC=O | 0.0 |
| O=C1O[C@@H]2C[C@]12F | 1.6 |
| O=CC1(F)CC1=O | 9.9 |

---

| isomer | energy |
|---|---|
| C/C=C/c1ccc(C#N)cc1 | 0.0 |
| C=C(C)c1ccc(C#N)cc1 | 0.7 |
| C=CCc1ccc(C#N)cc1 | 4.7 |
| N#Cc1ccc(C2CC2)cc1 | 9.2 |
| C=C/C=C1/C=CC(C#N)=CC1 | 29.5 |
| N#C[C@H]1C=C[C@@]2(C=C1)[C@@H]1C[C@@H]12 | 65.0 |

---

| isomer | energy |
|---|---|
| C#C/C(C=N)=C\C(=O)C=C | 0.0 |
| C#C/C(C=N)=C/C(=O)C=C | 1.5 |
| C#CC1=CNC1C(=O)C=C | 14.4 |
| C=C1C=C=C2CNC2C1=O | 23.4 |
| O=C1[C@@H]2N[C@@H]3C[C@H]1C=C=C23 | 27.5 |
| C=C/C1=C\NC=C=C=CO1 | 50.5 |